Computed activation energies (electronic energies, gas phase; relative to separate molecules; closed-shell steps only)

reaction, barrier (kcal/mol)
COc1ccc(CN=C=S)cc1 >> C=C1C=CC(OC)=CC1SC#N  36 ± 1
COc1ccc(CN=C=S)cc1 >> COc1ccc(/C=N/C=S)cc1  82 ± 1
COc1ccc(CN=C=S)cc1 >> COC1=CC2C(=S)NC=C2C=C1  89 ± 1
COc1ccc(CN=C=S)cc1 >> COC1=CC/C(=C\N=C=S)C=C1  99 ± 1
O=CCN=C=S.c1cc[nH]c1 >> C1=CC[NH+]=C1.[O-]/C=C\N=C=S  32 ± 1
O=CCN=C=S.c1cc[nH]c1 >> O[C@@H](CN=C=S)[C@@H]1C=CN=C1  40 ± 1
O=CCN=C=S.c1cc[nH]c1 >> O=C/C=N/C(=S)C1CC=CN1  41 ± 1
O=CCN=C=S.c1cc[nH]c1 >> O=CCNC(=S)C1C=CN=C1  47 ± 1
CCC(=C=C(C)C)C(C)O >> C=C.CC(C)C#CC(C)O  61 ± 1
CCC(=C=C(C)C)C(C)O >> CC=O.CCC=C=C(C)C  83 ± 1
CCC(=C=C(C)C)C(C)O >> CC(O)C1=CC(C)(C)CC1  105 ± 1
CCC(=C=C(C)C)C(C)O >> CCC1=CC(C)(C)C1(C)O  132 ± 1
C=CC(=C)C.CSCN=C=S >> C=NC(=S)CC(SC)C(=C)C  41 ± 1
C=CC(=C)C.CSCN=C=S >> C=NC(=S)C(CSC)C(=C)C  48 ± 1
C=CC(=C)C.CSCN=C=S >> C=C(C)CCC(N=C=S)SC  76 ± 1
C=CCN=C=S.C=CN(C)C >> C=C/C=N\C(=S)C(C)N(C)C  32 ± 1
CC#CCN=C=S.CO >> CC#CC/N=C(/S)OC  37 ± 1
CC#CCN=C=S.CO >> CO/C(C)=C/CN=C=S  46 ± 1
CC#CCN=C=S.CO >> CC#CC/N=C(/S)CO  78 ± 1
CC#CCN=C=S.CO >> CO/C(C)=C\CN=C=S  79 ± 1
Cc1ccc(CN=C=S)cc1.O=CO >> Cc1ccc(C/N=C(/S)OC=O)cc1  26 ± 1
C=[N+](C)[O-].CN=C=S >> CN([O-])CN(C)C#[S+]  28 ± 2
C=[N+](C)[O-].CN=C=S >> CN(C)OCN=C=S  38 ± 2
C=[N+](C)[O-].CN=C=S >> CON(C)CSC#N  62 ± 1
C1=CCC=C1.CS(=O)(=O)CN=C=S >> CS(=O)(=O)CN1C(=S)[C@@H]2C=C[C@H]1C2  25 ± 1
C=CN(C)C.CS(=O)(=O)CN=C=S >> CN(C)CCOS(C)(=O)=CN=C=S  72 ± 1
C=CC(=C)OC.FC(F)CN=C=S >> COC1=CCS/C(=N/CC(F)F)C1  28 ± 1
C=CC(=C)OC.FC(F)CN=C=S >> COC1=CC/C(=N\CC(F)F)SC1  33 ± 1
C=CC(=C)OC.FC(F)CN=C=S >> C=CC(=O)C/C(=N\CC(F)F)SC  64 ± 1
CC#CCN=C=S.O=[O+][O-] >> CC1=C(CN=C=S)OOO1  7 ± 1
CC#CCN=C=S.O=[O+][O-] >> CC#CC(N=C=S)OOO  20 ± 2